Easiest reactions found, calculated (gas phase, no zero-point energy; reactants and products apart; closed-shell steps only; machine-learned potential)

{
 "reactant": "COCC[O+](C)[BH-](C)C",
 "reactions_kcal_mol": [
  {
   "product": "C.COCCOB(C)C",
   "barrier": 63.2,
   "reaction_energy": -44.9,
   "error": 0.7,
   "type": "loss of methane"
  },
  {
   "product": "CBOCCOC.CC",
   "barrier": 77.5,
   "reaction_energy": -32.3,
   "error": 0.6,
   "type": "loss of ethane"
  }
 ]
}

{
 "reactant": "CN[C@H]1N[C@@]1(C)O",
 "reactions_kcal_mol": [
  {
   "product": "C/N=C/C(C)(N)O",
   "barrier": 34.2,
   "reaction_energy": -19.1,
   "error": 0.5
  },
  {
   "product": "CNC(N)C(C)=O",
   "barrier": 45.5,
   "reaction_energy": -19.4,
   "error": 0.5
  },
  {
   "product": "C[C]N/C=N/C.O",
   "barrier": 67.3,
   "reaction_energy": 41.0,
   "error": 0.5,
   "type": "loss of water"
  }
 ]
}

{
 "reactant": "CS/C(=C\\O)C(C)C",
 "reactions_kcal_mol": [
  {
   "product": "CSC(C=O)C(C)C",
   "barrier": 62.2,
   "reaction_energy": -4.0,
   "error": 0.6
  },
  {
   "product": "C.CC(C)C(=S)C=O",
   "barrier": 63.1,
   "reaction_energy": 12.0,
   "error": 0.6,
   "type": "loss of methane"
  },
  {
   "product": "C=S.CC(C)/C=C/O",
   "barrier": 83.1,
   "reaction_energy": 32.5,
   "error": 2.1
  }
 ]
}

{
 "reactant": "C=C1CC1CC.PCN1CC1Cl",
 "reactions_kcal_mol": [
  {
   "product": "CC[C@H]1C[C@@]1(C)PCN1C[C@@H]1Cl",
   "barrier": 44.3,
   "reaction_energy": -38.4,
   "error": 0.8,
   "type": "addition"
  }
 ]
}

{
 "reactant": "O[C@H]1CSB2CN[C@@H]1C2",
 "reactions_kcal_mol": [
  {
   "product": "OC1CS[B-]12CC=[NH+]C2",
   "barrier": 36.9,
   "reaction_energy": 4.7,
   "error": 0.6
  },
  {
   "product": "C=[B-]1C[NH+]=CC(O)CS1",
   "barrier": 40.2,
   "reaction_energy": 26.9,
   "error": 0.6,
   "type": "ring opening"
  },
  {
   "product": "O[C@H]1CS[B-]2=C[C@H]1[NH2+]C2",
   "barrier": 67.4,
   "reaction_energy": 46.8,
   "error": 0.6,
   "type": "hydrogen shift"
  }
 ]
}

{
 "reactant": "CCC(C)N=S",
 "reactions_kcal_mol": [
  {
   "product": "C/C=N/S.C=C",
   "barrier": 38.5,
   "reaction_energy": 11.1,
   "error": 2.0,
   "type": "loss of ethylene"
  },
  {
   "product": "CC/C(C)=N\\S",
   "barrier": 56.0,
   "reaction_energy": -19.3,
   "error": 2.0,
   "type": "[1,3] hydrogen shift"
  },
  {
   "product": "CC/C=[N+](\\C)[S-]",
   "barrier": 57.1,
   "reaction_energy": -3.7,
   "error": 2.0,
   "type": "[1,2] shift of a group"
  }
 ]
}